Easiest reactions found, calculated (gas phase, no zero-point energy; reactants and products apart; closed-shell steps only; machine-learned potential, ±0.6 kcal/mol)

reaction, reaction energy, barrier (kcal/mol)
COCS.S>>CS.OCS,-6,67
BO.COCc1ccc(C(F)(F)F)cc1>>COCC1=CC(BO)C(C(F)(F)F)=CC1,-2,44
BO.COCc1ccc(C(F)(F)F)cc1>>COC[C@@]1(BO)C=C[C@@H](C(F)(F)F)C=C1,0,48
BO.C#CCCOC>>COCC/C=C/BO,-49,15
BO.C#CCCOC>>C#CCC(BO)OC.[H][H],+4,45
BO.C#CCCOC>>C#CCCOCBO.[H][H],+4,46
BO.COCS(C)(=O)=O>>COC[SH](C)(=O)OBO,+12,30
BO.COCS(C)(=O)=O>>COC(BO)S(C)(=O)=O.[H][H],-1,47
BO.COCS(C)(=O)=O>>COCS(=O)(=O)CBO.[H][H],-1,50
BO.COCS(C)(=O)=O>>C.CS(=O)(=O)COBO,-54,54
BO.COCS(C)(=O)=O>>C[O+](BO)C[SH](C)(=O)[O-],+55,56
BO.COCS(C)(=O)=O>>C[O+]([BH2-]O)C=S(C)(=O)O,+45,64
BO.COCC=O>>BOC(O)COC,-13,18
BO.COCC=O>>C.O=CCOBO,-54,58
BO.COCS>>COCSBO.[H][H],-16,28
BO.COCS>>COC.OBS,-27,46
BO.COCS>>OBCOCS.[H][H],+4,49
BO.COCS>>BOCOC.S,+3,51